Computed reactions, easiest found (gas phase, electronic energies; products apart; closed-shell steps only; ±0.6 kcal/mol)

**C=C(C=S)OC(=C)CC**

| product | barrier (kcal/mol) | reaction energy (kcal/mol) | kind |
|---|---|---|---|
| C=C=CSCC(=O)CC | 32.5 | -0.8 | [3,3] sigmatropic shift |
| C#CCC.CC(=O)C=S | 58.2 | +21.4 |  |
| C#CC=S.CCC(C)=O | 59.9 | +20.0 |  |

**CCC(N)(N)OC#N**

| product | barrier (kcal/mol) | reaction energy (kcal/mol) | kind |
|---|---|---|---|
| CCC(N)=O.N#CN | 50.0 | -8.2 |  |
| N=C1CCC(N)(N)O1 | 86.7 | -17.5 |  |

**N#CCC1=COC1**

| product | barrier (kcal/mol) | reaction energy (kcal/mol) | kind |
|---|---|---|---|
| C=C(C=O)CC#N | 28.6 | -28.0 | ring opening |
| C#CCC#N.C=O | 82.1 | +20.8 | retro-[2+2] cycloaddition |

**CSCN(C=O)COC(C)=O**

| product | barrier (kcal/mol) | reaction energy (kcal/mol) | kind |
|---|---|---|---|
| C=C=O.CSCN(C=O)CO | 77.5 | +37.4 | loss of ketene |
| CC(=O)CSCN(C=O)CO | 80.1 | +8.4 |  |
| CO/C=[N+](\C[S-])COC(C)=O | 83.7 | +49.0 | [1,5] shift of a group |